Lowest calculated barriers found (electronic energies, gas phase; products apart; machine-learned potential)

**[BH3-]C(C#[O+])SC**

| product | barrier (kJ/mol) | reaction energy (kJ/mol) |
|---|---|---|
| C[S+]1[BH2-]C1C=O | 34 ± 2 | -124 ± 2 |
| C=S.[BH3-]C=C=[OH+] | 290 ± 2 | 260 ± 2 |

**C[C@H]1OO[C@]1(C)[C@@H](C)SF**

| product | barrier (kJ/mol) | reaction energy (kJ/mol) |
|---|---|---|
| CC(=O)C(C)SF.CC=O | 132 ± 9 | -243 ± 3 |